Lowest calculated barriers found (gas phase, electronic energies; closed-shell steps only; ±3 kJ/mol)

**CC1=CCC(C)(CCN)ON1**

| product | barrier (kJ/mol) | reaction energy (kJ/mol) |
|---|---|---|
| CC1=CCC(C)(CCN)[OH+][N-]1 | 245 | 190 |
| C/C(=C/C=C(/C)NO)CCN | 274 | 51 |
| C=C1[CH-]CC(C)(CCN)O[NH2+]1 | 326 | 237 |